Isomers, calculated energies in kcal/mol (gas phase, no zero-point energy; best shapes found; machine-learned potential, ±0.6 kcal/mol)

| isomer | energy |
|---|---|
| CC(N)([O-])CC#N | 0 |
| CC(N)(O)[CH-]C#N | 7 |
| [CH2-]C(N)(O)CC#N | 29 |

---

| isomer | energy |
|---|---|
| C=C(C#CCCC)CCF | 0 |
| CCCC#C[C@@]1(C)C[C@H]1F | 10 |
| C=C(CCF)C1=C(CC)C1 | 15 |